Calculated reaction path (electronic energies, gas phase; from a machine-learned potential, ±0.6 kcal/mol)

CC(C)=C(O)NCN → C=N.CC(C)C(=N)O

20
reactant, positions in Å
C -0.885 -2.085 -1.059
C -0.036 -1.040 -0.401
C 0.844 -1.522 0.715
C -0.057 0.236 -0.810
O -0.979 0.655 -1.736
N 0.792 1.279 -0.401
C 0.157 2.321 0.419
N -0.423 1.919 1.682
H -0.269 -2.926 -1.385
H -1.619 -2.484 -0.356
H -1.416 -1.687 -1.918
H 0.254 -2.085 1.442
H 1.336 -0.716 1.255
H 1.615 -2.201 0.343
H -0.576 1.394 -2.201
H 1.621 0.918 0.045
H 0.913 3.080 0.609
H -0.630 2.772 -0.179
H 0.277 1.536 2.302
H -1.121 1.200 1.536

20
transition state, 40.6 kcal/mol above the reactant
C -1.156 -1.749 -0.605
C -0.103 -0.758 -0.170
C 0.938 -1.333 0.766
C 0.258 0.285 -1.044
O -0.607 0.534 -2.064
N 1.128 1.252 -0.805
C -0.087 2.268 0.592
N -0.692 1.343 1.329
H -0.717 -2.557 -1.196
H -1.623 -2.202 0.270
H -1.929 -1.275 -1.203
H 0.450 -1.784 1.631
H 1.638 -0.587 1.140
H 1.519 -2.117 0.275
H -0.271 1.332 -2.489
H 1.806 0.947 -0.117
H 0.746 2.837 0.983
H -0.654 2.719 -0.209
H -0.140 1.121 2.153
H -0.708 0.286 0.663

20
product, 3.1 kcal/mol relative to the reactant
C -1.020 -1.870 -0.942
C -0.309 -0.754 -0.176
C 0.700 -1.317 0.810
C 0.318 0.214 -1.141
O -0.619 0.819 -1.914
N 1.535 0.522 -1.315
C -0.280 2.662 1.157
N -0.391 1.795 2.080
H -0.303 -2.441 -1.533
H -1.502 -2.552 -0.243
H -1.775 -1.469 -1.614
H 0.196 -1.974 1.516
H 1.181 -0.524 1.380
H 1.465 -1.904 0.298
H -0.127 1.383 -2.522
H 2.131 0.003 -0.680
H 0.304 3.578 1.246
H -0.791 2.492 0.214
H 0.139 2.083 2.901
H -1.053 -0.180 0.382

Changing bonds at start, saddle and product (Å; atoms numbered as listed): N6–C7 1.47, 2.11, 3.74; N8–H20 1.01, 1.25, 2.69; C2–H20 3.15, 1.47, 1.09


CC1(N=O)C=CC1=O → C/C(=C/C=C=O)N=O (ring opening)

13
reactant, positions in Å
C 0.074 1.096 1.016
C 0.101 -0.195 0.246
N 0.173 -1.428 1.084
O -0.008 -1.229 2.260
C 0.989 -0.357 -0.977
C 0.006 -0.577 -1.872
C -1.037 -0.421 -0.831
O -2.229 -0.404 -0.763
H -0.803 1.133 1.655
H 0.956 1.189 1.648
H 0.043 1.937 0.325
H 2.064 -0.309 -1.065
H -0.018 -0.782 -2.931

13
transition state, 12.9 kcal/mol above the reactant
C -0.225 -0.017 -1.702
C 0.121 0.259 -0.280
N -0.345 1.457 0.312
O -1.202 2.052 -0.331
C 1.187 -0.377 0.460
C 0.706 -0.638 1.706
C -0.685 -0.428 1.482
O -1.793 -0.676 1.736
H 0.139 -0.992 -2.018
H -1.308 0.025 -1.820
H 0.188 0.756 -2.353
H 2.173 -0.605 0.079
H 1.183 -0.888 2.640

13
product, -11.9 kcal/mol relative to the reactant
C 0.306 0.311 -1.967
C 0.006 0.137 -0.519
N -1.057 0.799 0.076
O -1.730 1.529 -0.649
C 0.689 -0.638 0.369
C 0.377 -0.781 1.758
C -0.642 -0.166 2.373
O -1.452 0.265 3.070
H 1.172 -0.282 -2.252
H -0.547 0.010 -2.573
H 0.502 1.358 -2.192
H 1.544 -1.200 0.018
H 0.970 -1.415 2.398

Changing bonds at start, saddle and product (Å; atoms numbered as listed): C2–C7 1.58, 2.06, 2.98


C/C=N/C(Cl)C(=S)N(C)O → C[C@@H]1N=C(Cl)[C@H](N(C)O)S1

19
reactant, positions in Å
C -3.600 0.103 -1.000
C -2.129 0.322 -1.004
N -1.320 -0.619 -0.731
C 0.064 -0.264 -0.743
Cl 0.901 -1.430 -1.848
C 0.696 -0.346 0.642
S -0.163 -0.736 1.988
N 2.008 -0.067 0.668
C 2.797 0.030 1.875
O 2.586 0.590 -0.421
H -4.069 0.756 -0.262
H -4.024 0.358 -1.972
H -3.823 -0.932 -0.759
H -1.772 1.333 -1.231
H 0.268 0.721 -1.169
H 2.533 -0.795 2.528
H 3.841 -0.021 1.586
H 2.594 0.968 2.395
H 2.722 -0.108 -1.079

19
transition state, 56.0 kcal/mol above the reactant
C -3.229 -0.269 -0.062
C -1.838 0.222 -0.364
N -1.239 -0.344 -1.500
C 0.065 -0.223 -1.376
Cl 1.023 -0.792 -2.723
C 0.630 -0.157 -0.031
S -0.656 -0.142 1.120
N 1.915 -0.330 0.359
C 2.362 0.236 1.620
O 2.899 -0.021 -0.595
H -3.619 0.183 0.848
H -3.876 0.005 -0.893
H -3.231 -1.351 0.040
H -1.786 1.324 -0.392
H 0.503 1.069 -1.053
H 1.662 -0.044 2.399
H 3.340 -0.181 1.837
H 2.427 1.323 1.544
H 2.757 -0.645 -1.319

19
product, -9.1 kcal/mol relative to the reactant
C -2.507 -0.730 0.065
C -1.911 0.574 -0.431
N -1.233 0.368 -1.691
C 0.017 0.497 -1.601
Cl 0.998 0.304 -3.007
C 0.696 0.794 -0.271
S -0.698 1.314 0.743
N 1.357 -0.420 0.241
C 1.821 -0.240 1.613
O 2.584 -0.525 -0.512
H -3.051 -0.569 0.993
H -3.191 -1.127 -0.685
H -1.714 -1.454 0.243
H -2.689 1.319 -0.584
H 1.425 1.606 -0.364
H 0.963 -0.115 2.264
H 2.366 -1.136 1.895
H 2.487 0.627 1.698
H 2.396 -1.223 -1.146

Bond lengths, start to saddle to product (Å; atoms in order): C4–H15 1.09, 1.40, 2.18; C2–S7 3.73, 1.93, 1.84; C6–H15 2.14, 1.60, 1.09